[3,3] sigmatropic shift: 10 computed examples (gas phase, no zero-point energy; closed-shell steps only; from a machine-learned potential, ±0.7 kcal/mol)

barrier in kcal/mol
C[C@@]1(N=C=O)C[C@@H]1N=N | CC1=NC(=O)NN=CC1 | 31
C=NC[C@@H](C)C#C[C@@H](C)Cl | C=NCC(=C=CC)C(C)Cl | 31
CC1=CCC1(C)N=C=N | CC1=C(C)C(NC#N)C1 | 34
CC(S)=C=C(C)CC=O | C=COC(C)(S)C#CC | 48
CC(=O)OC=C=S | C#CSOC(C)=O | 50
C/C=C1\NC=CCS1 | C=C[C@@H]1NC(=S)[C@H]1C | 57
C[C@@H](/N=C1/C[C@H]1F)OC#N | C/C=N/[C@@]1(N=C=O)C[C@H]1F | 23
CC1=NC=C=CC(C)(C)O1 | CC(=O)N1C=C1C=C(C)C | 28
C=C(CC)C(O)NC=O | CC/C(=C\O)COC=N | 52
CC1C=C(COC(=O)F)C1 | C=C1C[C@@H](C)[C@@H]1OC(=O)F | 38